Lowest calculated barriers found (electronic energies, gas phase; products apart; closed-shell steps only; from a machine-learned potential)

**N[C@@H]1C(=O)CC[C@@H]1F**
→ F.NC1C=CCC1=O: Ea = 59.4 ± 0.6 kcal/mol, ΔE 14.7 ± 0.6 kcal/mol
→ NC1(F)CCCC1=O: Ea = 67.6 ± 0.6 kcal/mol, ΔE -5.8 ± 0.6 kcal/mol
→ O[C@@]12CC[C@H](F)[C@@H]1N2: Ea = 70.0 ± 0.6 kcal/mol, ΔE 23.3 ± 0.6 kcal/mol
→ NC1=C(O)CCC1F: Ea = 78.2 ± 0.6 kcal/mol, ΔE 5.0 ± 0.6 kcal/mol
→ N[C@@H]1C(O)=CC[C@@H]1F: Ea = 80.0 ± 0.6 kcal/mol, ΔE 8.5 ± 0.6 kcal/mol

* * *

**CC(C)/C(C=S)=C(/F)Br**
→ CC(C)C1=CSC1(F)Br: Ea = 33.4 ± 0.7 kcal/mol, ΔE 2.4 ± 0.7 kcal/mol
→ C[C@@H]1C[C@@]1(C=S)[C@H](F)Br: Ea = 70.1 ± 2.1 kcal/mol, ΔE 3.0 ± 0.6 kcal/mol

* * *

**C=C=C(F)C(=C=C1NN1)ON**
→ C#C/C(F)=C(\C=C1NN1)ON: Ea = 41.3 ± 0.8 kcal/mol, ΔE -17.1 ± 0.8 kcal/mol